Calculated reaction energies (electronic energies, gas phase; relative to separate molecules; products apart, ions in contact; machine-learned potential, ±0.6 kcal/mol)

reactant: C(=[O:3])[OH:4].OB(O)C1[CH2:1][O:2]1
product: OB(O)C([CH2:1][O:3]C=[O:4])[OH:2]
bonds: broken C1-O2, O4-H5; formed C1-O3, O2-H5
reaction energy: -26.7 kcal/mol

reactant: OB(C1CO1)[OH:1].O[CH:3]=[O:2]
product: OB(C1CO1)[O:1][CH:3](O)[OH:2]
bonds: broken O1-H4; formed O1-C3, H4-O2
reaction energy: +3.1 kcal/mol

reactant: O=C[OH:3].OB(O)[CH:2]1C[O:1]1
product: O=C[O:3][CH:2](C[OH:1])B(O)O
bonds: broken O1-C2, O3-H4; formed O1-H4, C2-O3
reaction energy: -22.6 kcal/mol

reactant: C1OC1C[NH2:1].O[CH:3]=[O:2]
product: O[CH:3]([NH:1]CC1CO1)[OH:2]
bonds: broken N1-H4; formed N1-C3, H4-O2
reaction energy: -2.0 kcal/mol

reactant: C1[O:1][CH:2]1C[NH2:3].O=C[OH:4]
product: C([OH:1])[CH:2]1C[NH2+:3]1.O=C[O-:4]
bonds: broken O1-C2, O4-H5; formed O1-H5, C2-N3
reaction energy: +20.1 kcal/mol

reactant: C1OC1C[NH2:1].O=[CH:2][OH:3]
product: O=[CH:2][NH:1]CC1CO1.[OH2:3]
bonds: broken N1-H4, C2-O3; formed N1-C2, H4-O3
reaction energy: -6.4 kcal/mol

reactant: NCC1CO1.O=[CH:1][OH:2]
product: NCC1CO1.[O+]#[C-:1].[OH2:2]
bonds: broken C1-O2, C1-H3; formed O2-H3
reaction energy: +9.0 kcal/mol